Partners for O=C(O)CF: lowest calculated barriers found (gas phase, no zero-point energy; reactants and products apart; closed-shell steps only)

- phosphaethene → CPOC(=O)CF (barrier 13.2 ± 0.5 kcal/mol, reaction energy -33.5 ± 0.5 kcal/mol)
- ozone → O=C(O)C(F)OOO (barrier 27.9 ± 2.1 kcal/mol, reaction energy -46.8 ± 0.6 kcal/mol)
- hydroxylamine → ONC(O)(O)CF (barrier 34.4 ± 0.5 kcal/mol, reaction energy -4.8 ± 0.5 kcal/mol)
- silane → OC(CF)O[SiH3] (barrier 38.2 ± 0.4 kcal/mol, reaction energy -26.9 ± 0.4 kcal/mol)
- methyl hydroperoxide → COOC(=O)CF.O (barrier 40.5 ± 0.6 kcal/mol, reaction energy +0.1 ± 0.6 kcal/mol)
- hydrogen sulfide → OC(O)(S)CF (barrier 40.8 ± 0.4 kcal/mol, reaction energy +3.0 ± 0.4 kcal/mol)
- methanethiol → CSC(O)(O)CF (barrier 41.3 ± 0.5 kcal/mol, reaction energy -0.5 ± 0.5 kcal/mol)
- 1,3-butadiene → C=CC(C)O/C(O)=C\F (barrier 48.3 ± 0.6 kcal/mol, reaction energy +15.5 ± 0.6 kcal/mol)
- phosphine → OC(O)(P)CF (barrier 53.3 ± 0.4 kcal/mol, reaction energy +2.3 ± 0.4 kcal/mol)
- trimethylamine → CN(C)CC(=O)CF.O (barrier 80.8 ± 0.6 kcal/mol, reaction energy +7.9 ± 0.6 kcal/mol)